Calculated relative energies of isomers, kJ/mol (electronic energies, gas phase; best shapes found; ±2 kJ/mol)

isomer,energy
C=C1C=CC[Si]1(N)O,0
CC1=CC=C[Si]1(N)O,10
C=C/C=C\C[Si](N)=O,114
O[Si]12CCC=C1CN2,141
C[C@]12C=CC[Si@@]1(N)O2,152
C[C@]12C=CC[Si@@]1(O)N2,158
C=C/C=C1/C[Si]1(N)O,180
C=C/C=C\C[Si](=N)O,180
N[Si@]1(O)C[C@H]2C=C1C2,278

---

isomer,energy
C=NC1(F)C=COC=C1,0
C#CC1(F)C=COCN1,90
C#CC(F)(CC=O)N=C,120
C=N[C@]1(F)C(=C)[C@H]1C=O,133
C#C/C(F)=N/COC=C,161
C=COC=C=C(F)N=C,189

---

isomer,energy
CC1OC=C(OP)NO1,0
C=CONC(C=O)OP,38
CC1OCC(O[PH-])=[NH+]O1,85

---

isomer,energy
CC1[BH-]2[S+]1C21CN=CC1=O,0
B[C@]12C=N[C@H](CCS1)C2=O,46
BC1(CC=S)CN=CC1=O,108
BC1(SC=C)CN=CC1=O,125
C=C[S+]1[BH-]2OC3C=NCC231,153

---

isomer,energy
Oc1[nH+]nccc1[S-],0
N=C(O)/N=C\C=C=S,87
OC12NN1C=CC2=S,190
O[C@]12N=C[C@H](N1)C2=S,195
OC12N=CC=C1SN2,200

---

isomer,energy
CC(=O)/C=C(\[O-])CCC(C)=O,0
CC(=O)C/C=C(\[O-])CC(C)=O,51
CC(=O)C(C)C(=O)CC[C-]=O,221